Loss of nitrogen, calculated (gas phase, electronic energies; products apart)

(barrier, reaction energy; eV)
C=N/C(C)=C\CN=N → C=CC(C)N=C.N#N: 0.62 ± 0.03, -2.14 ± 0.02
CNC1(N=N)NCCN1N → C[NH2+][C-]1NCCN1N.N#N: 1.10 ± 0.03, 0.44 ± 0.03
O=N[C@@]1(S)N=NC[C@@H]1S → N#N.SC1=NOCC1S: 1.18 ± 0.09, -2.76 ± 0.03
N=N[C@@H]1OC(=N)C[C@H]1F → N#N.N=C1CC(F)[CH-][OH+]1: 1.85 ± 0.03, 1.24 ± 0.03
N=N[C@@H]1OC(=N)C[C@H]1F → N#N.N[C@]12C[C@@H](F)[C@H]1O2: 2.32 ± 0.03, -0.55 ± 0.03